[3,3] sigmatropic shift, calculated barrier (gas phase, electronic energies; closed-shell steps only)

(barrier; kcal/mol)
C=CCC(C=O)c1ccc(C(F)(F)F)cc1>>C=CCC1C=C(C(F)(F)F)C=C/C1=C/C=O  44.5 ± 1.1
C=CC(F)C(=S)C#CF>>F/C=C\CC(F)=C=C=S  25.8 ± 0.6
CC1=C(N)C1OC=O>>CC1=CC1(N)OC=O  22.2 ± 0.6
C#COCC1=C(P)C1>>C=C1CC1(P)C=C=O  18.1 ± 0.6
CC#CCCC=O>>C=C=C(C)OC=C  51.3 ± 0.3
O=CC(Cc1cccs1)OC(F)(F)F>>C=C1SC=CC1O/C=C/OC(F)(F)F  57.1 ± 1.0